Lowest calculated barriers found (electronic energies, gas phase; machine-learned potential, ±0.6 kcal/mol)

CC#C/N=C(/C)C=C=O

| product | barrier (kcal/mol) | reaction energy (kcal/mol) | kind |
|---|---|---|---|
| CC1=C=NC(C)=CC1=O | 3.5 | -5.5 | ring closure (ring of 6) |
| CC=C=NC(C)=C=C=O | 41.5 | 13.0 | [1,5] hydrogen shift |
| C=C(C=C=O)NC#CC | 67.2 | 12.7 | [1,3] hydrogen shift |
| C=C=C1N=C(C)CC1=O | 83.8 | -18.9 |  |
| C=C=C=NC(C)C=C=O | 85.9 | 20.1 | [1,5] hydrogen shift |